Calculated reactions (electronic energies, gas phase; relative to separate molecules; closed-shell steps only)

Start: C/N=C(/N)C(=O)NO

| product | barrier (kJ/mol) |
|---|---|
| CNC(=N)C(=O)NO | 197 ± 2 |

Start: C1[SiH2][C@H]2C[C@@H]12.CC(=N)CSN

| product | barrier (kJ/mol) |
|---|---|
| C=CC[C@H]1[SiH2]N[C@@]1(C)CSN | 170 ± 3 |

Start: NC[C@]1(S)C[C@@H](O)O1

| product | barrier (kJ/mol) |
|---|---|
| NCC(=S)CC(O)O | 154 ± 2 |
| NCC(O)(S)CC=O | 182 ± 2 |
| CC(O)OC(=S)CN | 297 ± 2 |

Start: CN1C(=O)OC1(C)CN

| product | barrier (kJ/mol) |
|---|---|
| C/N=C(/C)CN.O=C=O | 151 ± 3 |
| CC(=O)CN.CN=C=O | 182 ± 3 |
| CN1C(=O)NCC1(C)O | 197 ± 3 |

Start: C=C1CCC(C)(CNC)CS1

| product | barrier (kJ/mol) |
|---|---|
| CN1C[C-]2CCC(C)(C[SH+]2)C1 | 264 ± 3 |
| C=C1CCC(C)(C)CS1.C=N | 377 ± 9 |
| C#CCCC(C)(CS)CNC | 386 ± 9 |
| CNC[C@]12CC[C@](C)(C1)SC2 | 395 ± 3 |
| C=C=CCC(C)(CS)CNC | 400 ± 9 |
| C=C1CCC(C)CS1.C=NC | 450 ± 3 |
| CN[C@H]1C[C@@H]2CC[C@]1(C)CS2 | 477 ± 3 |

Start: C[C@H]1COC[C@]2(CN)CN[C@H]12

| product | barrier (kJ/mol) |
|---|---|
| C=C(CN)COCC(C)C=N | 273 ± 9 |

Start: CC[C@H]1OCCC[C@H]1C=S

| product | barrier (kJ/mol) |
|---|---|
| C/C=C/OCCC/C=C\S | 204 ± 3 |
| C=S.CCC1C=CCCO1 | 270 ± 3 |
| C=CC[C@@H](C=S)[C@H](O)CC | 353 ± 3 |
| C=CCOC(/C=C/S)CC | 354 ± 3 |
| CCCC(C=S)CCC=O | 395 ± 9 |

Start: C=C(C)/C(N)=C/OC

| product | barrier (kJ/mol) |
|---|---|
| COC1CC(C)=C1N | 154 ± 2 |

Start: CC1=CN(C)C(=S)C1

| product | barrier (kJ/mol) |
|---|---|
| CC1=CN(C)[C@H]2S[C@@H]12 | 185 ± 2 |
| CC1C=C([S-])[N+](C)=C1 | 191 ± 2 |
| C=C(C)C(C)N=C=S | 378 ± 9 |

Start: O=CC=C1CC1

| product | barrier (kJ/mol) |
|---|---|
| C=C1C=COC1 | 147 ± 1 |
| O/C=C\C1=CC1 | 186 ± 1 |
| C1=CC2(CC2)O1 | 216 ± 1 |
| C#CCCC=O | 301 ± 1 |

Start: N=COC1CN1

| product | barrier (kJ/mol) |
|---|---|
| [CH2-]/[NH+]=C/OC=N | 196 ± 2 |
| C1=NC1.NC=O | 199 ± 2 |
| N=CNCC=O | 218 ± 2 |
| C/N=C/OC=N | 266 ± 2 |
| C1=NC1.N=CO | 272 ± 2 |
| O=CNC1CN1 | 318 ± 2 |
| C=NCOC=N | 325 ± 2 |
| C1=CN1.NC=O | 333 ± 2 |

Start: C#C/C=C(\N)O.C/C(O)=C/N=O

| product | barrier (kJ/mol) |
|---|---|
| C#CC(C(N)=O)N(O)/C=C(/C)O | 37 ± 4 |
| C/C(O)=C/[N-]OC=C=CC(=[NH2+])O | 121 ± 9 |